Lowest calculated barriers found (gas phase, no zero-point energy; products apart; from a machine-learned potential)

c1ccc(O[C@@H]2[C@@H]3C[C@@H]32)cc1
  C=C/C=C/Oc1ccccc1   barrier 180 ± 2 kJ/mol   energy change -109 ± 2 kJ/mol

CCOC(=C(C)C)N(C)C
  CCC(C)(C)C(=O)N(C)C   barrier 212 ± 9 kJ/mol   energy change -132 ± 3 kJ/mol

CS(=O)(=O)[C@@H]1[C@@H]2[C@H]([SiH3])[C@@H]21
  C[SH]1(=O)O[SiH2]C2C3C2C31   barrier 199 ± 3 kJ/mol   energy change +109 ± 3 kJ/mol

CC(F)(F)OCO
  C=O.CC(O)(F)F   barrier 218 ± 2 kJ/mol   energy change +61 ± 2 kJ/mol
  C=C(F)OCO.F   barrier 259 ± 2 kJ/mol   energy change +133 ± 2 kJ/mol
  C=C(F)F.OCO   barrier 357 ± 2 kJ/mol   energy change +149 ± 2 kJ/mol
  CC(F)(F)OC=O.[H][H]   barrier 405 ± 2 kJ/mol   energy change +77 ± 2 kJ/mol
  CC(F)F.O=CO   barrier 456 ± 2 kJ/mol   energy change +9 ± 2 kJ/mol